Isomers, calculated energies in kcal/mol (electronic energies, gas phase; best shapes found)

C1C[C@H]2CC[C@@H](N1)O2 < CCC1CCN=CO1 < C[C@H]1N[C@@H]2CC[C@H]1O2 < OC1CCC=NCC1 < OC1CCC=CCN1 < C=N[C@@H]1CC[C@H](C)O1 < CC/C=N/CCC=O
0.0, 3.6 ± 0.6, 3.9 ± 0.6, 9.7 ± 0.6, 13.0 ± 0.6, 13.1 ± 0.6, 14.8 ± 0.6

CB[C@H]1[SiH2]C(C)(C)[C@@H]1C < CBC([SiH3])C(C)=C(C)C < CB/C=C(\C)C(C)C[SiH3] < CB/C=C(\C)C(C)(C)[SiH3]
0.0, 6.2 ± 0.6, 7.3 ± 0.6, 8.0 ± 0.6

CO/C=C(/B(S)OC)C(C)=O < COB1S[C@]12COC[C@]2(C)O < COCC1(C(C)=O)SB1OC < COCC(=S)B(OC)C(C)=O
0.0, 12.7 ± 0.8, 16.8 ± 0.8, 34.3 ± 0.8

NC1=NC(P(F)Br)=C(O)C1 < N=C1CC(O)=C(P(F)Br)N1 < N=C1CC(O)C(P(F)Br)=N1 < C/C(N)=N\C(=C=O)P(F)Br < NC1C=C(O)C(P(F)Br)=N1 < NC1=CC(O)C(P(F)Br)=N1
0.0, 6.1 ± 0.7, 9.9 ± 0.7, 12.2 ± 0.7, 12.4 ± 0.7, 14.3 ± 0.7

N#CC(=O)CS < N=C1SCC1=O < N#C/C(O)=C\S < N#CC1(O)CS1 < [O-]C1=C=[NH+]SC1
0.0, 1.4 ± 0.4, 4.9 ± 0.4, 7.1 ± 0.4, 36.2 ± 0.4

CC/C(=N/SC=O)C(O)CO < CC[C@]1(C=O)NSO[C@@H]1CO < CC[C@]1(C=O)NSOC[C@H]1O < CC[C@](C=O)(N=S)[C@H](O)CO
0.0, 7.4 ± 2.2, 9.1 ± 2.2, 24.6 ± 2.2